Isomers by computed energy, kcal/mol (electronic energies, gas phase; best shapes found; from a machine-learned potential, ±2 kcal/mol)

CC1=CS[C@H]1C1=NS[C@@H]1Cl < C/C(C=S)=C\C(=C/Cl)N=S < CC1=CSC1/C(=C\Cl)N=S < C=C1C=[S+]C1/C(CCl)=N/[S-]
0.0, 11.0, 14.5, 24.1